Partners for C=C=O: lowest calculated barriers found (electronic energies, gas phase; relative to the pair in contact; products in contact; machine-learned potential)

barrier and reaction energy in kcal/mol
dihydrogen phosphate → C=C(O)OP(=O)([O-])O   1.3 ± 0.6   -15.7 ± 0.6
acetate → C#C[O-].CC(=O)O   5.3 ± 0.3   2.8 ± 0.3
cyanide → C#C[O-].C#N   8.4 ± 0.3   5.7 ± 0.3
azide ion → C#C[O-].[N-]=[N+]=N   19.3 ± 0.4   14.9 ± 0.4
nitronium → O=NOCC#[O+]   25.1 ± 2.1   -34.0 ± 0.4
methoxymethyl cation → C=COC[O+]=C   27.0 ± 0.2   -0.6 ± 0.2